Addition: 15 computed examples (gas phase, electronic energies; relative to separate molecules; closed-shell steps only)

barrier, reaction energy in kcal/mol
- C#N.COCOCCl → COCOC(Cl)C=N: 78.5 ± 0.6, -9.4 ± 0.6
- C=CC(=C)OC.COCOCO → C=C(CCOCOCOC)OC: 62.3 ± 0.5, -10.1 ± 0.5
- C=CCOCOC.C=COC → COCCC/C=C/OCOC: 45.7 ± 0.4, -20.2 ± 0.4
- C=[O+][O-].COCOCC1CCC1 → OOCCOCOCC1CCC1: 27.6 ± 0.5, -55.9 ± 0.5
- C1=CCC=C1.COCOCC(C)=O → COCO[C@H](C(C)=O)[C@H]1C=CCC1: 48.7 ± 2.1, -20.5 ± 0.5
- C#N.CC#CCOCOC → COCOC=C=C(C)C=N: 34.8 ± 0.7, -10.9 ± 0.7
- CC1C=CCN1.N=C=C1C=NC1 → C[C@H]1NC=C[C@@H]1[C@@H]1NCC1=C=N: 31.3 ± 0.9, -25.7 ± 0.8
- CC(=O)CN1NS1.COC(=O)CBr → CO[C@](O)(CBr)[C@@H](C(C)=O)N1NS1: 66.3 ± 0.9, -2.0 ± 0.9
- C#N.COCOCC(F)(F)F → COCOC(C=N)C(F)(F)F: 101.4 ± 0.8, -6.5 ± 0.8
- NC=C=O.NCC(F)C=O → NC[C@H](F)C(=O)[C@@H](N)C=O: 37.2 ± 0.7, -33.1 ± 0.7
- COCOCC(=O)O.CS → COCOCC(O)(O)SC: 41.8 ± 0.7, 0.8 ± 0.7
- C#N.COCOCC(C)(C)C → [CH]NC(OCOC)C(C)(C)C: 93.1 ± 2.1, 28.4 ± 0.8
- B.COCOCc1ccccc1 → BC1C=C(COCOC)C=CC1: 16.6 ± 0.9, 2.6 ± 0.9
- C=C(C)COCOC.CS → COCOCC(C)CSC: 59.8 ± 0.7, -21.4 ± 0.7
- C#N.COCOCP(C)C → COCOCP(C)CC=N: 96.8 ± 0.7, -5.7 ± 0.7